Easiest computed reactions found for O=C(O)CCCO, by partner (gas phase, electronic energies; reactants and products apart; closed-shell steps only; from a machine-learned potential, ±0.6 kcal/mol)

hydrogen cyanide: N=COC(=O)CCCO, barrier 24.8 kcal/mol, ΔE -1.1 kcal/mol
hydrogen bromide: O.O=C(Br)CCCO, barrier 26.8 kcal/mol, ΔE 7.9 kcal/mol
2-methoxybutadiene: COC1=CCOC(O)(CCCO)C1, barrier 38.5 kcal/mol, ΔE -6.2 kcal/mol
hydrogen sulfide: OCCCC(O)(O)S, barrier 42.7 kcal/mol, ΔE 8.7 kcal/mol
hydroxylamine: OCCCC(O)(O)NO, barrier 43.4 kcal/mol, ΔE 0.1 kcal/mol
trimethylamine: CN(C)CC(=O)CCCO.O, barrier 80.9 kcal/mol, ΔE 10.1 kcal/mol